Isomers, calculated energies in kJ/mol (gas phase, no zero-point energy; best shapes found; from a machine-learned potential, ±2 kJ/mol)

isomer,energy
CC1=CC=NC(C)C1,0
CC1(C)C=CN=CC1,14
C[C@@]12CCN=C[C@@H]1C2,45
CC1(C)[C@@H]2C=NC[C@@H]21,50
C=C/N=C\C=C(C)C,91
CC1(C)C[C]N=CC1,230

isomer,energy
C#CCCOCOCON=O,0
C#CCCOC1OCN(O)O1,1
C#CCCOCOC[N+](=O)[O-],15
C#CCCOCO/C=[N+](\[O-])O,77
C#CCCO[N+]1([O-])COCO1,179